Calculated reactions (electronic energies, gas phase; relative to separate molecules; closed-shell steps only; from a machine-learned potential)

Start: C[C@@H]1CPO[C@@H](C)N1
* C/C=N/C(C)CPO, barrier 1.83 ± 0.02 eV

* * *

Start: C=CC(Cl)=C=O.ON1CC1Cl
* C/C=C(/Cl)C(=O)C1(Cl)CN1O, barrier 2.08 ± 0.03 eV
* C/C=C(/Cl)C(=O)[N+]1(O)[CH-]C1Cl, barrier 2.31 ± 0.03 eV
* C/C=C(\Cl)C(=O)[C@@H]1[C@@H](Cl)N1O, barrier 3.02 ± 0.09 eV